Computed reactions and their energies (gas phase, electronic energies; products apart; closed-shell steps only; ±2 kJ/mol)

# CC[C@]1(C)C[C@H]1NO

| product | reaction energy (kJ/mol) |
|---|---|
| CCC(C)(O)CC=N | -191 |
| CCC(C)(C)/C=[NH+]/[O-] | -30 |
| CCC(C)(C=N)CO | -184 |
| CCC(C)(C)/C=N/O | -83 |
| CCC1(C)CC1=N.O | -59 |
| CC[C@@](C)(O)[C@H]1CN1 | -127 |

# O=C(O)C(Cl)Cl

| product | reaction energy (kJ/mol) |
|---|---|
| O[C@]1(Cl)O[C@@H]1Cl | +138 |
| OC(O)=C(Cl)Cl | +84 |
| ClCCl.O=C=O | -47 |
| O.O=C=C(Cl)Cl | +185 |
| O=C(Cl)C(O)Cl | +25 |

# CSC(C)(C)N(C)O

| product | reaction energy (kJ/mol) |
|---|---|
| CC(C)=[N+](C)[O-].CS | +71 |
| CSN(C)C(C)(C)O | -114 |
| C=NC(C)(C)SC.O | -95 |
| CC(C)([S-])[N+](C)(C)O | +53 |
| CN=O.CSC(C)C | +97 |